Computed activation energies (electronic energies, gas phase; relative to separate molecules; closed-shell steps only; machine-learned potential)

# C=[N+](C)CCO

| product | barrier (kcal/mol) |
|---|---|
| C=O.C=[N+](C)C | 57.3 ± 0.4 |
| C=C[N+](=C)C.O | 63.1 ± 0.4 |
| C=NCC[OH+]C | 74.0 ± 0.4 |
| C1CO1.C=[NH+]C | 77.6 ± 0.4 |
| C=[N+]1CCC1.O | 83.6 ± 0.6 |
| C=[N+](C)CC=O.[H][H] | 101.6 ± 0.5 |

---

# C=CC=C.N#CC(F)(F)F

| product | barrier (kcal/mol) |
|---|---|
| FC(F)(F)C1=NCC=CC1 | 20.4 ± 0.7 |
| C=C=CCC(=N)C(F)(F)F | 36.6 ± 0.7 |
| C=C=CC/N=C/C(F)(F)F | 48.9 ± 0.7 |
| FC(F)(F)C1=N[C@H]2C[C@H]2C1 | 52.9 ± 2.1 |
| C=CC(CF)C1=NC1(F)F | 84.9 ± 0.7 |

---

# CCCC(C)(C#CN)CCC

| product | barrier (kcal/mol) |
|---|---|
| CCCC(C)(C=C=N)CCC | 77.5 ± 0.8 |

---

# CC(=O)O.CP(C)C#N

| product | barrier (kcal/mol) |
|---|---|
| CC(=O)OC(=N)P(C)C | 26.4 ± 0.6 |
| CC(=O)/N=C(\O)P(C)C | 60.0 ± 0.6 |
| CP(C#N)CC(C)(O)O | 78.7 ± 0.6 |

---

# C#CC=C=C=N.N#CC=C1CC1

| product | barrier (kcal/mol) |
|---|---|
| N#CC1C(=C=N)C=C=CC12CC2 | 22.3 ± 0.9 |
| N=C=C=C/C=C/N=C=C=C1CC1 | 49.1 ± 0.8 |

---

# C=[O+][O-].N#CC1CCC1

| product | barrier (kcal/mol) |
|---|---|
| C1CC(C2=NCOO2)C1 | -3.4 ± 0.6 |
| C=O.N#C[C@@H]1C[C@H](O)C1 | 17.3 ± 0.7 |
| C=O.N#C[C@H]1CC[C@@H]1O | 18.6 ± 0.6 |

---

# CC/N=N/C(C)=C(\O)CN

| product | barrier (kcal/mol) |
|---|---|
| CCN/N=C(/C)C(=O)CN | 3.2 ± 0.7 |

---

# CP(C)C#N.c1ccoc1

| product | barrier (kcal/mol) |
|---|---|
| CP(C)C1=N[C@H]2C=C[C@@H]1O2 | 33.3 ± 0.7 |
| CP(C#N)CC1C=CCO1 | 62.9 ± 0.7 |
| CP(C)C1=NC=CC1C=O | 83.8 ± 0.7 |
| CP(C)C(=N)C1C=C=CO1 | 90.7 ± 0.7 |
| CP(C)C(=N)c1ccco1 | 91.1 ± 0.7 |
| CP(C#N)CC1CC=CO1 | 92.8 ± 0.7 |

---

# NC[C@H]1CCO[C@@](O)(Br)C1=O

| product | barrier (kcal/mol) |
|---|---|
| NCC(CCBr)C(=O)C(=O)O | 50.6 ± 0.8 |
| NCC(CCO)C(=O)C(=O)Br | 52.0 ± 0.8 |
| NCC1=C(O)C(O)(Br)OCC1 | 53.5 ± 0.8 |
| NCC(CC=O)/C(O)=C(\O)Br | 78.5 ± 0.8 |
| C=CC(CN)C(=O)C(O)(O)Br | 83.9 ± 0.8 |

---

# C=COC.N#CS

| product | barrier (kcal/mol) |
|---|---|
| COC(C)N=C=S | 5.8 ± 0.5 |
| C=COC.N=C=S | 21.4 ± 0.5 |
| COCCN=C=S | 26.1 ± 0.5 |
| COCCSC#N | 50.2 ± 0.5 |

---

# N#CCO.Nc1ccccc1

| product | barrier (kcal/mol) |
|---|---|
| N=C1C=CC=CC1C(=N)CO | 35.5 ± 0.8 |
| NC1=C[C@H]2C=C[C@@H]1N=C2CO | 43.7 ± 0.8 |
| N=C1C=CC=CC1/N=C/CO | 55.7 ± 0.8 |
| NC1=CCC(N=C=CO)C=C1 | 64.5 ± 0.8 |
| N#CCO[C@H]1C=CC=C[C@@H]1N | 70.8 ± 0.8 |

---

# N#C[SiH3].c1ccoc1

| product | barrier (kcal/mol) |
|---|---|
| N#C[SiH2]C1C=CCO1 | 33.4 ± 0.6 |
| [SiH3]C1=N[C@H]2C=C[C@@H]1O2 | 36.0 ± 0.6 |
| N#C[C@H]1C=C[C@@H]([SiH3])O1 | 48.0 ± 0.6 |
| [SiH2]=C=NC1CC=CO1 | 55.8 ± 0.6 |
| N#C[SiH2]C1C=COC1 | 62.8 ± 0.6 |